Calculated reactions (gas phase, no zero-point energy; relative to separate molecules; closed-shell steps only; from a machine-learned potential)

CO[C@H:2](C#[C:1]C)[Si@@H:3](C)Cl → CO[CH:2]=C=[C:1](C)[SiH:3](C)Cl ([1,3] shift of a group): broken C2-Si3; formed C1-Si3; activation energy 185 ± 3 kJ/mol

C[Si@@H](Cl)[C@@H:2](C#[C:1]C)[O:3][CH3:4] → C[SiH](Cl)[CH:2]=C=[CH:1]C.[O:3]=[CH2:4] (loss of formaldehyde): broken C2-O3, C4-H5; formed C1-H5; activation energy 188 ± 3 kJ/mol

C[Si@@H](Cl)[C@@H:2](C#C[CH3:1])[O:3]C → C[OH:3].C[SiH](Cl)[CH:2]=C=C=[CH2:1] (loss of methanol): broken C1-H4, C2-O3; formed O3-H4; activation energy 294 ± 3 kJ/mol

CC#C[C@@H:1](OC)[Si@@H:2](C)[Cl:3] → CC#C/[C:1](OC)=[SiH:2]\C.[ClH:3] (loss of hydrogen chloride): broken C1-H4, Si2-Cl3; formed Cl3-H4; activation energy 334 ± 3 kJ/mol

* * *

ClCO[C:1]1=C[NH:2][O:3][CH2:4]1 → ClCO[CH:1](C=[NH:2])[CH:4]=[O:3] (rearrangement): broken N2-O3, C4-H5; formed C1-H5; activation energy 137 ± 3 kJ/mol

ClCO[C:1]1=C[NH:2][O:3]C1 → ClCO[C:1]1(C=[NH:2])C[O:3]1 ([1,3] shift of a group): broken N2-O3; formed C1-O3; activation energy 148 ± 9 kJ/mol

ClCOC1=CN[O:1][CH2:2]1 → ClCOC(/C=[NH+]\[O-:1])=[CH2:2] (ring opening): broken O1-C2; activation energy 231 ± 9 kJ/mol

ClCOC1=C[NH:1]O[CH2:2]1 → ClCOC1=C[NH2+:1]O[CH-:2]1 (hydrogen shift): broken C2-H3; formed N1-H3; activation energy 309 ± 2 kJ/mol

* * *

CS/[N:1]=[CH:2]/OCO[OH:3] → CS[NH:1][CH:2]1OCO[O:3]1 (rearrangement): broken O3-H4; formed N1-H4, C2-O3; activation energy 174 ± 2 kJ/mol

CS/[N:1]=C/[O:2][CH2:3][O:4][OH:5] → CS[N:1](C=[O:2])[OH:5].[CH2:3]=[O:4] (loss of formaldehyde): broken O2-C3, O4-O5; formed N1-O5; activation energy 213 ± 3 kJ/mol

CS/N=C/O[CH2:1][O:2][OH:3] → CS/N=C/O[CH:1]=[O:2].[OH2:3] (loss of water): broken C1-H4, O2-O3; formed O3-H4; activation energy 276 ± 2 kJ/mol

CS/N=[CH:1]/[O:2]CO[OH:3] → CS/N=[CH:1]/[O:3]OC[OH:2] (rearrangement): broken C1-O2, O3-H4; formed C1-O3, O2-H4; activation energy 307 ± 2 kJ/mol

* * *

CC1(Br)[CH:1]=[C:2]1Cl.CCSC1=[N:3][S:4]1 → CCSC1=[N:3][C@H:1]2[C@](C)(Br)[C@@:2]2(Cl)[S:4]1 (two become one): broken N3-S4; formed C1-N3, C2-S4; activation energy 112 ± 9 kJ/mol